Easiest reactions found, calculated (electronic energies, gas phase; products apart; ±2 kJ/mol)

From C=C(C)C(=O)N[SiH3]
1. C=C(C)/C(O)=N\[SiH3]; barrier 188 kJ/mol, energy change 61 kJ/mol
2. CC1(C)C(=O)N1[SiH3]; barrier 297 kJ/mol, energy change 119 kJ/mol
3. C=C1CC1(O)N[SiH3]; barrier 298 kJ/mol, energy change 220 kJ/mol
4. C=CC.O=C=N[SiH3]; barrier 337 kJ/mol, energy change 45 kJ/mol